[1,3] hydrogen shift: 6 computed examples (gas phase, electronic energies; closed-shell steps only; from a machine-learned potential, ±3 kJ/mol)

reaction energy in kJ/mol
- CC[C@@H](C(C)=N)[C@@H](S)N(C)C → C=C(N)[C@H](CC)[C@@H](S)N(C)C: 29
- SC1=C=CCN=C1Cl → S=C1C=CCN=C1Cl: -199
- CNC/C(C)=C(\C)NC → [CH2-]/C([NH2+]C)=C(/C)CNC: 248
- C/C=C/C(C)(N)C(=O)Cl → C/C=[C-]/C(C)([NH3+])C(=O)Cl: 271
- C=CN/C=C/CCl → C/C=N/C=C/CCl: -15
- CCC1COC=C=C1N → CCC1COC=CC1=N: -172